Isomers by computed energy, kcal/mol (gas phase, electronic energies; best shapes found; ±0.5 kcal/mol)

CSCC(=N)O  0.0
CSC/C=N\O  41.0
CSC/C=[NH+]\[O-]  50.9
CSC[C]NO  79.4

O=C(Cl)C(=O)CCl  0.0
O=C1OCC1(Cl)Cl  7.4
O=C(Cl)C1(Cl)CO1  22.3
Cl[C@]12OC[C@@]1(Cl)O2  52.9
ClC1(Cl)OC12CO2  56.8